Calculated reactions, lowest barriers found (gas phase, no zero-point energy; reactants and products apart; machine-learned potential)

Reactions of C#CC1C=C(C)C(=O)N1

| product | barrier (kcal/mol) | reaction energy (kcal/mol) | kind |
|---|---|---|---|
| C#CC1=[NH+]C([O-])=C(C)C1 | 47.5 ± 0.6 | 32.4 ± 0.6 | [1,2] hydrogen shift |
| C#CC1=CC(C)=C([O-])[NH2+]1 | 64.9 ± 0.7 | 31.8 ± 0.6 | [1,2] hydrogen shift |
| CC1=CC=C=COC1=N | 77.1 ± 0.6 | 35.6 ± 0.6 | [3,3] sigmatropic shift |
| C=C1C2C=C(C)C(=O)N12 | 82.8 ± 0.7 | 13.6 ± 0.6 |  |
| C#C.CC1=CC=NC1=O | 89.5 ± 0.7 | 36.3 ± 0.7 | loss of acetylene |
| C#CC(/C=C/C)N=C=O | 91.5 ± 0.6 | 19.0 ± 0.6 |  |


Reactions of C=C=NOC=C.SC1=CC1Br

| product | barrier (kcal/mol) | reaction energy (kcal/mol) | kind |
|---|---|---|---|
| C=C=NO[C@@H](C)[C@H]1C(=S)[C@@H]1Br | 19.6 ± 0.8 | -35.6 ± 0.8 | addition |
| C=C=NO[C@@H](C)[C@@H]1C(=S)[C@H]1Br | 24.8 ± 0.8 | -37.0 ± 0.8 | addition |
| C=CO/N=C(\C)[C@@H]1C(=S)[C@@H]1Br | 25.8 ± 0.8 | -51.7 ± 0.8 | addition |
| C=C=NOCC[C@@H]1C(=S)[C@@H]1Br | 30.0 ± 0.8 | -33.6 ± 0.8 | addition |
| C#CN(OC=C)[C@@H]1[C@@H](S)[C@H]1Br | 34.3 ± 0.8 | -17.6 ± 0.8 | addition |


Reactions of C/C(F)=N\SC(=O)F

| product | barrier (kcal/mol) | reaction energy (kcal/mol) | kind |
|---|---|---|---|
| C/C(F)=N/C(=O)SF | 47.9 ± 0.6 | 10.1 ± 0.6 |  |
| C=C(F)[N+]#S#C[O-].F | 62.2 ± 0.6 | 67.6 ± 0.6 | loss of hydrogen fluoride |
| C=C(F)N1SC1(O)F | 66.2 ± 0.6 | 40.4 ± 0.6 |  |
| C=C(F)N=S.O=CF | 72.6 ± 0.7 | 48.1 ± 2.1 |  |